Isomers, calculated energies in eV (gas phase, electronic energies; best shapes found; from a machine-learned potential, ±0.03 eV)

isomer,energy
CC[SiH](F)C/C(C)=C/OC,0.00
CO[C@H]1CC[SiH2][C@@H](F)[C@@H]1C,1.88
CC[SiH2]C(F)/C(C)=C/OC,2.52